Easiest reactions found, calculated (gas phase, no zero-point energy; products in contact; ±1.8 kJ/mol)

# COc1ccc(C(C)[NH3+])cc1

| product | reaction energy (kJ/mol) | barrier (kJ/mol) |
|---|---|---|
| C[O+]=C1C=CC(C(C)N)C=C1 | +101 | 187 |

# C#CCC(C)[NH3+]

| product | reaction energy (kJ/mol) | barrier (kJ/mol) |
|---|---|---|
| C=C=C.CC=[NH2+] | +77 | 160 |
| C.C#CCC=[NH2+] | +103 | 338 |
| C#CC.CC=[NH2+] | +47 | 347 |